Computed reactions and their energies (electronic energies, gas phase; reactants and products apart; ±0.6 kcal/mol)

reaction, reaction energy (kcal/mol)
C=C/C(=C/N1CC1)CCl >> ClCC1=CCC1N1CC1  9
C=C/C(=C/N1CC1)CCl >> C=CC(=C)/C=N\CCCl  -14
C=C/C(=C/N1CC1)CCl >> C/C=C(/CCl)[C@H]1[C@H]2CN12  12
C=C/C(=C/N1CC1)CCl >> C=C=C(/C=N/CC)CCl  -7
C[C@]12C[C@H]1C2=N.FC1ONSS1 >> C[C@@H]1C[C@H]1C#N.FC(S)ON=S  -22
CC(C)C1(F)CS1 >> CC(C)/C(F)=C\S  3
CC(C)C1(F)CS1 >> CC(C)/C(F)=C/S  1
CC(C)C1(F)CS1 >> CC(C)=C(F)CS  2
CC(C)C1(F)CS1 >> CC(C)=C1CS1.F  18
CC(C)C1(F)CS1 >> CC(C)C(=S)CF  3
CC(C)C1(F)CS1 >> CC(C)C1=CS1.F  42
CC(C)C1(F)CS1 >> CC(C)CC(F)=S  -5
CC1CC1=C=C(O)S >> CC1C/C1=C\C(=O)S  -35
CC1CC1=C=C(O)S >> CC1C/C1=C/C(O)=S  -33
CC1CC1=C=C(O)S >> CC(C)C#CC(O)=S  -30
CC1CC1=C=C(O)S >> CCCC#CC(O)=S  -33
CC1CC1=C=C(O)S >> CC(C)C#CC(=O)S  -35
CC1CC1=C=C(O)S >> CC1CC1=C=C=S.O  8
CC1CC1=C=C(O)S >> C=CCC#CC(O)S  -12
CC1CC1=C=C(O)S >> CC1CC1=C=C=O.S  12
CC1(OCN)CO1 >> CC(C=O)OCN  -14
CC1(OCN)CO1 >> C=N.CC1(O)CO1  18
CC1(OCN)CO1 >> C=C(CO)OCN  -6
CC1(OCN)CO1 >> CCC(=O)OCN  -40
CC1(OCN)CO1 >> C=C1CO1.NCO  32
CC/C=N/C#CC(=N)O >> CC/C=N/C#CC(N)=O  -11
CC/C=N/C#CC(=N)O >> CC/C=N/C1=CC(=O)N1  -12
CC/C=N/C#CC(=N)O >> CC/C=N/C#CC#N.O  7
CC/C=N/C#CC(=N)O >> N=C(O)C=C=NC1CC1  -4